Isomers by computed energy, kcal/mol (gas phase, no zero-point energy; best shapes found; machine-learned potential)

isomer,energy
CC1C=C(CCl)CN1,0.0
C=C(CCl)C/N=C/C,9.9 ± 0.6
ClC[C@H]1CN[C@@H]2C[C@H]12,11.4 ± 0.6
C=C(CCl)C/N=C\C,13.1 ± 0.6
C=NC(C)/C=C/CCl,14.3 ± 0.6

isomer,energy
C=C(Br)C1=NOC1(C)F,0.0
C=C(F)/C(=N\O)C(=C)Br,0.5 ± 0.6
C=C(Br)/C(N=O)=C(/C)F,8.5 ± 0.6
C=C(F)/C(N=O)=C(\C)Br,12.5 ± 0.6
CC1(F)CC(Br)=C1N=O,15.0 ± 2.1
C=C=C(N=O)C(C)(F)Br,24.1 ± 0.6
CC(F)=C=C(Br)CN=O,27.9 ± 0.6

isomer,energy
CC#C/C(=C\CC)C(C)=O,0.0
C=C=C=C(CCC)C(C)=O,11.2 ± 0.4
C=C=C1CC(=O)C1CCC,13.4 ± 0.4
C=CC1=C(C(C)=O)C1CC,21.3 ± 0.4
C=C=C=C(CCC)C(=C)O,21.8 ± 0.4

isomer,energy
C[C@H]1CC(O)=C[C@@H]1F,0.0
CC(C)C(F)C=C=O,11.0 ± 0.6
CC(C)C=C=C(O)F,35.6 ± 0.6
CC(C)C(F)C#CO,43.4 ± 0.6

isomer,energy
CC(C)(C)[N+]#C[BH2-]Br,0.0
CN1C(BBr)C1(C)C,18.7 ± 0.6
C[N+]1=C([BH2-]Br)C1(C)C,36.4 ± 0.6
[CH]N(C)C(C)(C)BBr,49.5 ± 0.6

isomer,energy
C=CC(/C=C\C#N)C(=N)Br,0.0
C#C/N=C(/Br)C(C=C)C=N,46.3 ± 0.7
C=C[C@H]1[C@H]2C=C=N[C@]1(Br)N2,74.3 ± 0.7

isomer,energy
[C-]#[N+]C(=C)/C=N/C,0.0
C/N=C/C1=CC=N1,37.3 ± 0.5
C=[C-][N+]#C/C=N/C,46.8 ± 0.5
C/N=C/C12CC1=N2,48.3 ± 0.5

isomer,energy
C=NC1(C(=N)Cl)CCN1,0.0
C/N=N/C(Cl)=C1\CCN1,20.4 ± 0.6
C/N=N/C(Cl)=C1/CCN1,21.9 ± 0.7
CN1N=C(Cl)C12CCN2,31.8 ± 0.6
CN1N[C@]2(Cl)N3CC[C@]132,59.7 ± 0.6

isomer,energy
CNBOC(C)C,0.0
BN(C)OC(C)C,76.1 ± 0.5
CC1C[BH2-][NH+](C)O1,80.0 ± 0.5

isomer,energy
CC(C)[C@H]1OP[C@H]1P,0.0
CC(C)C(C=P)OP,6.5 ± 0.6
CC(C)C(O)C(=P)P,8.6 ± 0.6
CC(C)C1OP2[PH3]C12,45.6 ± 0.6